Computed reactions, easiest found (gas phase, no zero-point energy; products apart; ±0.6 kcal/mol)

reaction, barrier, reaction energy (kcal/mol)
CC1(C)[C@@H](C=O)[C@]1(C)N>>CC(=N)C(C)(C)CC=O  36.1  -12.7
CC1(C)[C@@H](C=O)[C@]1(C)N>>CC(=N)C(C)(C)/C=C/O  49.7  -3.5
CC1(C)[C@@H](C=O)[C@]1(C)N>>C=C(C)C(C)(N)/C=C/O  57.8  4.4
CC1(C)[C@@H](C=O)[C@]1(C)N>>CC1(C)/C(=C/O)C1(C)N  69.7  20.3
CC1(C)[C@@H](C=O)[C@]1(C)N>>C=C1C(C=O)C1(C)C.N  73.9  25.8